Calculated relative energies of isomers, kcal/mol (gas phase, no zero-point energy; best shapes found; from a machine-learned potential, ±0.6 kcal/mol)

| isomer | energy |
|---|---|
| C=C=N/C=C/C | 0.0 |
| C=C=C/N=C\C | 10.2 |
| C=CC1NC1=C | 16.8 |
| C=C1[C@H]2[C@H](C)N12 | 27.9 |

---

| isomer | energy |
|---|---|
| CC1=C[C@H](C)[C@@H]2CC(=N)[C@H]12 | 0.0 |
| CC1=C2[C@H](C)[C@@H]2CC(N)=C1 | 21.4 |
| CC1=CC(=N)C[C@H]2[C@@H](C)[C@H]12 | 29.7 |

---

| isomer | energy |
|---|---|
| CN1C(=N)CCC1=O | 0.0 |
| CNC(=O)CCC#N | 9.7 |
| C/N=C(/O)CCC#N | 24.4 |
| C/N=C1\CCC(=N)O1 | 26.1 |

---

| isomer | energy |
|---|---|
| O=Cc1cnno1 | 0.0 |
| O=c1ccnno1 | 3.7 |
| N#[N+]/C=C\C(=O)[O-] | 6.6 |
| O=C=C/C=N\N=O | 31.6 |

---

| isomer | energy |
|---|---|
| CCOC(=O)NS | 0.0 |
| CCOC(=S)NO | 39.2 |
| CCOC(=S)ON | 46.5 |
| CCOC1(S)NO1 | 65.1 |

---

| isomer | energy |
|---|---|
| C/C=C(\O)CNC=O | 0.0 |
| CC1=CNCC1(O)O | 8.3 |
| C/C(C=O)=C(\O)CN | 9.0 |
| CC1=C(O)CNC1O | 9.5 |
| CNC(O)C(C)=C=O | 24.5 |
| C[C@]12O[C@H]1NC[C@@H]2O | 24.6 |